Isomers, calculated energies in kJ/mol (gas phase, no zero-point energy; best shapes found; from a machine-learned potential)

| isomer | energy |
|---|---|
| CC1=CC(NN)N1N | 0 |
| C=C=CC(NN)NN | 35 ± 2 |
| C#CCC(NN)NN | 39 ± 2 |

---

| isomer | energy |
|---|---|
| C[C@@H]1S[C@]1(C)C(=N)C=O | 0 |
| C=CS/C(C)=C(\N)C=O | 7 ± 3 |
| C=CSC(C)C(=N)C=O | 26 ± 3 |
| C[C-]1[S+]=CCC1(N)C=O | 106 ± 3 |
| C=C(/[S+]=C\C)/C(N)=C\[O-] | 186 ± 9 |